Loss of fluoromethane: 6 computed examples (electronic energies, gas phase; products apart; closed-shell steps only; ±0.6 kcal/mol)

barrier, reaction energy in kcal/mol
CC(N)CC(O)(O)CF → CC(N)CC(=O)O.CF: 84.9, -2.3
CNC(F)(F)Cl → CF.N=C(F)Cl: 97.2, 23.0
CC(C)COCF → CC(C)C=O.CF: 90.4, 12.3
CSC(F)(F)C(C)(S)CO → CC(S)(CO)C(F)=S.CF: 86.3, 23.6
C[C@H](F)C[C@H](O)CF → CC(F)CC=O.CF: 108.8, 18.1
COCC(F)(C=O)OC → CF.COCC(=O)C=O: 78.7, 11.6